[1,5] hydrogen shift, calculated (electronic energies, gas phase; closed-shell steps only; from a machine-learned potential)

reaction energy, barrier in kJ/mol
O=C/C=C(\S)C1CS1 → O/C=C\C(=S)C1CS1: -19 ± 2, 12 ± 2
C=Cc1nccc(C(C)=O)n1 → C=C=C1N=CCC(C(C)=O)=N1: 180 ± 3, 382 ± 3
CSC1=NC(SC)=C(Cl)C1 → CSC1=CC(Cl)C(SC)=N1: 11 ± 3, 160 ± 3
FCc1ncccn1 → FC=C1N=CCC=N1: 113 ± 2, 323 ± 2
CC(=C=N)C(CF)NC(O)O → C/C(=C\[NH-])C(CF)[NH+]=C(O)O: 207 ± 9, 222 ± 3
CN/C(C)=C(O)/N=C(\C)N → C=C(NC)/C(O)=N\C(C)N: 13 ± 3, 195 ± 3
C=C1CC(=O)C(=C=N)[SiH](C)O1 → C=C1CC(O)=C(C#N)[SiH](C)O1: -67 ± 3, 99 ± 3
C=C(C)c1ncoc1N → CC(C)=C1N=COC1=N: -11 ± 3, 130 ± 3
[SiH3]c1ccnc(C2CC2)n1 → [SiH3]C1=NC(=C2CC2)N=CC1: 174 ± 3, 360 ± 3
C=C=C(C=C)CCC → C#C/C(=C\C)CCC: -4 ± 1, 211 ± 1
[SiH3]c1ncccn1 → [SiH2]=C1N=CCC=N1: 176 ± 2, 291 ± 2
CC/C(C=N)=C(\N)O → CC/C(=C/N)C(N)=O: -52 ± 2, 2 ± 2
C=C(Cl)C1=C(C)C1O → C=C1/C(=C(/C)Cl)C1O: 16 ± 2, 271 ± 2
CC(=O)/[O+]=C(C)\C=C\F → CC(=[OH+])OC(C)=C=CF: 102 ± 3, 140 ± 3
C=C(C#CCN)CC → CCC(C)=C=C=CN: 10 ± 2, 278 ± 2
OCCc1ncccn1 → OCC=C1N=CCC=N1: 122 ± 3, 333 ± 3
CC(=O)[B-]1(O/C(C)=N\C=[NH2+])CC1 → CC(=O)[B-]1([OH+]/C(C)=N\C=N)CC1: 141 ± 4, 253 ± 4
CC/C(C)=N/N=C=C=O → C=C(CC)/N=N\C=C=O: -34 ± 3, 131 ± 3
C=C(N)C(=N\N)/C(O)=C\CC → C=C(N)/C(NN)=C(O)/C=C\C: 41 ± 3, 187 ± 3
CC(Cl)/C=C/C=C(/O)Cl → CC(Cl)C/C=C/C(=O)Cl: -67 ± 3, 325 ± 3
CC1=C(/C(C)=C/Cl)CC1 → C=C1CC/C1=C(\C)CCl: 14 ± 3, 176 ± 3
FC(F)c1ncccn1 → FC(F)=C1N=CCC=N1: 134 ± 3, 349 ± 3
C/C=C/C(/C=C/CC)=N\C → C=C/C=C(\C=C\CC)NC: -2 ± 3, 377 ± 3
c1cnc(C2CC2)nc1 → C1=NC(=C2CC2)N=CC1: 175 ± 3, 368 ± 3
NCc1ccnc(CCl)n1 → NCC1=N/C(=C\Cl)N=CC1: 108 ± 3, 328 ± 3